Calculated relative energies of isomers, kcal/mol (gas phase, electronic energies; best shapes found; machine-learned potential, ±0.6 kcal/mol)

N/C=C(/O)C(=O)C(F)F  0
NCC(=O)C(=O)C(F)F  5
N=CC(O)C(=O)C(F)F  7
NCC(=O)C(O)=C(F)F  9
[NH2+]=C/C([O-])=C(\O)C(F)F  22

C#CC(=O)C(=O)c1ccco1  0
O=C1C(O)=C=Cc2ccoc21  9
C#CC(=O)C(=O)C(=O)C=C=C  34